Calculated reactions, lowest barriers found (gas phase, no zero-point energy; reactants and products apart; closed-shell steps only; from a machine-learned potential)

reaction, barrier, reaction energy (kcal/mol)
C#C[C@@H](N=C)[C@@]1(C)N[C@H]1O>>C#C[C@@H](N=C)[C@@](C)(N)C=O  42 ± 1  -17 ± 1
C#C[C@@H](N=C)[C@@]1(C)N[C@H]1O>>C#CC(N=C)[C-](C)/[NH+]=C/O  46 ± 1  +27 ± 1
C#C[C@@H](N=C)[C@@]1(C)N[C@H]1O>>C#C/C=N/C.CC1=NC1O  54 ± 1  +25 ± 1
C#C[C@@H](N=C)[C@@]1(C)N[C@H]1O>>C=C=CN=C.CC1=NC1O  56 ± 1  +26 ± 1
C#C[C@@H](N=C)[C@@]1(C)N[C@H]1O>>C=N[C@@H]1C(=C)O[C@@H]2N[C@]12C  62 ± 1  -26 ± 1
C#C[C@@H](N=C)[C@@]1(C)N[C@H]1O>>C#C[C@@H](N=C)[C@]1(C)C=N1.O  65 ± 1  +25 ± 1
C#C[C@@H](N=C)[C@@]1(C)N[C@H]1O>>C[C@]1(C2=NCC=C2)N[C@H]1O  65 ± 1  -48 ± 1
C#C[C@@H](N=C)[C@@]1(C)N[C@H]1O>>C#CC(N=C)/C(C)=N\CO  74 ± 1  -4 ± 1
NN[C@@H]1NC[C@@H]1Cl>>NCC(Cl)/C=N/N  48 ± 1  -17 ± 1
NN[C@@H]1NC[C@@H]1Cl>>NN[C@@H](Cl)[C@H]1CN1  49 ± 1  +1 ± 1
NN[C@@H]1NC[C@@H]1Cl>>Cl.NNC1C=CN1  64 ± 1  +25 ± 1
NN[C@@H]1NC[C@@H]1Cl>>C=CCl.N=CNN  69 ± 2  +3 ± 1
NN[C@@H]1NC[C@@H]1Cl>>ClC1C=NC1.NN  86 ± 1  +23 ± 1
C=C(F)ONC.ON1CC=C1Cl>>CNO[C@@](C)(F)[C@]1(Cl)C=CN1O  49 ± 1  -28 ± 1
O=C=C=NC=O>>O=C=[NH+]C#C[O-]  64 ± 1  +26 ± 1